Easiest reactions found, calculated (electronic energies, gas phase; products apart; closed-shell steps only; machine-learned potential)

Reactions of C=CC(F)OC/C=C/F

| product | reaction energy (kcal/mol) | barrier (kcal/mol) |
|---|---|---|
| C=CC(=O)F.C=CCF | -7.6 ± 0.6 | 45.0 ± 0.7 |
| F[C@H]1C=CO[C@@H](F)CC1 | -23.0 ± 0.6 | 46.2 ± 0.6 |
| F[C@H]1C=CO[C@H](F)CC1 | -23.5 ± 0.6 | 48.7 ± 0.7 |
| C/C=C/F.O=C/C=C/F | 7.9 ± 0.6 | 50.7 ± 0.6 |
| FC1=CCC(F)CCO1 | -22.5 ± 0.6 | 51.3 ± 0.6 |
| C=C=COC/C=C/F.F | 31.1 ± 0.6 | 64.5 ± 0.6 |

---

Reactions of C[C@H]1C(=O)[C@]1(Br)[C@H](N)F

| product | reaction energy (kcal/mol) | barrier (kcal/mol) |
|---|---|---|
| C/C=C(\C(=O)Br)C(N)F | -29.6 ± 0.6 | 24.3 ± 0.6 |
| C[C@H]1C(=O)[C@]1(Br)C=N.F | 16.9 ± 0.6 | 43.1 ± 0.6 |
| C[C@@H]1[C@@]2(Br)[C@@H](F)N[C@@]12O | 5.5 ± 0.6 | 52.6 ± 0.6 |
| CC1C(O)=C1Br.N=CF | 41.6 ± 0.6 | 56.5 ± 0.6 |

---

Reactions of CCC(=S)[C@H](F)[C@H](C)Cl

| product | reaction energy (kcal/mol) | barrier (kcal/mol) |
|---|---|---|
| C=CCl.CC/C(S)=C\F | 32.8 ± 0.6 | 55.5 ± 0.6 |
| CC/C(S)=C(\F)C(C)Cl | 3.5 ± 0.6 | 63.2 ± 0.6 |
| C=CC(F)C(=S)CC.Cl | 22.0 ± 0.6 | 63.8 ± 0.6 |
| C/C=C(/F)C(=S)CC.Cl | 18.4 ± 0.6 | 64.2 ± 0.6 |
| C/C=C(\S)[C@H](F)[C@H](C)Cl | 2.8 ± 0.6 | 64.4 ± 0.6 |
| CCC(=S)/C=C(\C)Cl.F | 11.4 ± 0.6 | 64.9 ± 0.6 |
| C=C.C[C@H](Cl)[C@@H](F)C=S | 34.2 ± 0.6 | 71.8 ± 2.1 |

---

Reactions of C=CCOC/C=C\CCl

| product | reaction energy (kcal/mol) | barrier (kcal/mol) |
|---|---|---|
| C=CC.O=C/C=C\CCl | 0.6 ± 0.6 | 44.5 ± 0.6 |
| C=CC=O.C=CCCCl | -0.9 ± 0.6 | 46.1 ± 0.6 |
| C=C=CCCl.C=CCO | 24.8 ± 0.6 | 78.4 ± 0.6 |

---

Reactions of CCC(S)=C=C=N

| product | reaction energy (kcal/mol) | barrier (kcal/mol) |
|---|---|---|
| CCC(=S)C=C=N | -18.4 ± 0.5 | 32.9 ± 0.5 |
| CCC(=S)C#CN | -4.8 ± 0.5 | 33.6 ± 0.5 |
| CCC#CC#N.S | -2.5 ± 0.5 | 43.1 ± 0.5 |
| CC/C(S)=C\C#N | -37.8 ± 0.5 | 69.5 ± 0.5 |

---

Reactions of C=CC(OC/C=C/COC)C(C)=O

| product | reaction energy (kcal/mol) | barrier (kcal/mol) |
|---|---|---|
| C=CCCOC(C=C)C(C)=O.C=O | 9.8 ± 0.5 | 51.6 ± 0.6 |